Partners for O=CC1=CC1: lowest computed barriers found (electronic energies, gas phase; relative to separate molecules; from a machine-learned potential)

| partner | products | barrier (kcal/mol) | reaction energy (kcal/mol) |
|---|---|---|---|
| N,N-dimethylvinylamine | C[N+](C)=CCC1C/C1=C/[O-] | 6.2 ± 0.7 | -6.3 ± 0.7 |
| 2-methoxybutadiene | COC1=CC[C@@]2(C=O)C[C@H]2C1 | 8.3 ± 0.5 | -74.6 ± 0.4 |
| hydrogen bromide | O/C=C1/CC1Br | 8.8 ± 0.4 | -26.4 ± 0.5 |
| methyl azide | CN1N=N[C@@H]2C[C@@]21C=O | 9.9 ± 0.6 | -54.1 ± 0.6 |
| acetic acid | CC(=O)OC(O)C1=CC1 | 10.6 ± 0.4 | -10.2 ± 0.4 |
| methylborane | C=C(C=O)CBC | 11.3 ± 0.5 | -67.7 ± 0.5 |
| formonitrile oxide | C1=NOC(C2=CC2)O1 | 14.3 ± 0.6 | -33.4 ± 0.6 |
| pyrrole | C1=C[C@@H]2[C@@H]3CC3=CO[C@@H]2N1 | 20.0 ± 0.7 | -12.0 ± 0.7 |
| hydrogen sulfide | O/C=C1/CC1S | 20.8 ± 0.5 | -27.4 ± 0.4 |
| formic acid | O=COC1(C=O)CC1 | 25.6 ± 0.4 | -41.1 ± 0.3 |
| silane | [SiH3]OC=C1CC1 | 26.1 ± 0.4 | -59.1 ± 0.4 |
| trimethylamine | C=C/C(=C\[O-])[N+](C)(C)C | 28.0 ± 0.7 | -22.0 ± 0.6 |
| hydroxylamine | ONC(O)C1=CC1 | 30.3 ± 0.5 | -15.5 ± 0.5 |